Easiest reactions found, calculated (electronic energies, gas phase; reactants and products apart; from a machine-learned potential, ±0.6 kcal/mol)

C#CC(O)(CS)OC=C

| product | reaction energy (kcal/mol) | barrier (kcal/mol) |
|---|---|---|
| O=CCC=C=C(O)CS | -14.8 | 27.6 |
| C#CC(=O)CS.CC=O | 0.0 | 35.6 |
| C#CC(=O)CS.C=CO | +9.3 | 45.5 |


C/C(Br)=C(/N)F.CCC1=NCC1

| product | reaction energy (kcal/mol) | barrier (kcal/mol) |
|---|---|---|
| CC[C@]1([C@](C)(Br)[C@@H](N)F)CC=N1 | -23.4 | 42.0 |


C/C=C1/CC1(S)CF

| product | reaction energy (kcal/mol) | barrier (kcal/mol) |
|---|---|---|
| C=C(CC)C(=S)CF | -18.0 | 53.4 |
| C/C=C(/C)C(=S)CF | -17.9 | 57.1 |
| C=C(S)/C(=C\C)CF | -15.6 | 63.3 |
| C[C@H](F)[C@@]12C[C@]1(S)C2 | +4.0 | 73.8 |


CC(F)O/C(N)=C/N

| product | reaction energy (kcal/mol) | barrier (kcal/mol) |
|---|---|---|
| C=CF.NCC(N)=O | +1.7 | 46.9 |
| C=CO/C(N)=C/N.F | +22.2 | 53.3 |
| CC(O)F.N=C=CN | +29.2 | 67.9 |
| CC(F)OC(=N)C=N.[H][H] | +22.7 | 71.2 |
| C=CF.N/C=C(\N)O | +25.2 | 78.6 |